Calculated reactions (electronic energies, gas phase; products apart; machine-learned potential, ±0.5 kcal/mol)

C[CH:1](C(C=O)=[O:3])[SiH3:2] → C/[CH:1]=C(/C=O)[O:3][SiH3:2] ([1,3] shift of a group): broken C1–Si2; formed Si2–O3; barrier 34 kcal/mol   reaction energy -20 kcal/mol

CC(C(=O)[CH:2]=[O:3])[SiH3:1] → CC1C(=O)[CH2:2][O:3][SiH2:1]1 (rearrangement): broken Si1–H4; formed Si1–O3, C2–H4; barrier 47 kcal/mol   reaction energy -36 kcal/mol

CC([SiH3:1])[C:2](C=O)=[O:3] → C[C@@H]1[SiH2:1][C@:2]1(C=O)[OH:3] (rearrangement): broken Si1–H4; formed Si1–C2, O3–H4; barrier 55 kcal/mol   reaction energy 19 kcal/mol

CC([SiH3])[C:1](=[O:2])[CH:3]=O → CC([SiH3])[C:1][OH:2].[O+]#[C-:3] (loss of carbon monoxide): broken C1–C3, C3–H4; formed O2–H4; barrier 62 kcal/mol   reaction energy 54 kcal/mol

C[CH:1]([SiH3:2])[C:3](=O)C=O → C[CH:1]=[SiH2:2].O=C[CH:3]=O (fragmentation): broken C1–C3, Si2–H4; formed C3–H4; barrier 63 kcal/mol   reaction energy 52 kcal/mol